Easiest reactions found, calculated (gas phase, no zero-point energy; from a machine-learned potential, ±0.6 kcal/mol)

reaction, barrier, reaction energy (kcal/mol)
C=C(/N=C\NC)C(C)=S>>C/N=C/N=C(\C)C(C)=S  29.2  -0.5
C=C(/N=C\NC)C(C)=S>>CN/C=N\C1=C(C)SC1  32.6  +3.2
C=C(/N=C\NC)C(C)=S>>C=[NH+]/C=N\C(C)=C(/C)[S-]  32.9  +27.0
C=C(/N=C\NC)C(C)=S>>CC/C(=N\C=N)C(C)=S  66.9  -5.1